Computed reactions, easiest found (gas phase, electronic energies; relative to separate molecules; from a machine-learned potential, ±0.04 eV)

**CC(=O)C(O)O.SC1=COCO1**

| product | barrier (eV) | reaction energy (eV) |
|---|---|---|
| C[C@](O)(C(O)O)[C@H]1OCOC1=S | 0.57 | -1.42 |
| CC(O)(SC1=COCO1)C(O)O | 1.50 | -0.62 |
| C=C(OC1(S)COCO1)C(O)O | 1.62 | -0.26 |